Calculated relative energies of isomers, kcal/mol (electronic energies, gas phase; best shapes found; ±0.7 kcal/mol)

| isomer | energy |
|---|---|
| C#COC1=C(C=C)BOC1 | 0.0 |
| C#COC1=COB/C1=C/C | 5.8 |
| C#COC12CC=C1BOC2 | 23.9 |